Isomers by computed energy, kJ/mol (gas phase, electronic energies; best shapes found; machine-learned potential, ±1.2 kJ/mol)

| isomer | energy |
|---|---|
| O=COCC(=O)O | 0 |
| O=CCOC(=O)O | 31 |
| O=C1COC(O)O1 | 34 |
| O=COC(=O)CO | 56 |